Isomers by computed energy, kcal/mol (electronic energies, gas phase; best shapes found)

isomer,energy
NSC1(C=O)CCCN=C1O,0.0
C=N/C(O)=C(\CC)SNC=O,10.1 ± 0.8
C=NC(=O)C(C=O)(CC)SN,16.0 ± 0.8

isomer,energy
Cc1cc[nH]c1,0.0
CC1=CC=NC1,12.8 ± 0.4
C=C1C=CNC1,22.0 ± 0.4
N=CC=C1CC1,48.5 ± 0.4
C=C1[CH-][NH+]=CC1,50.7 ± 0.4
C=C1C[C]NC1,54.5 ± 0.4

isomer,energy
CCC(=S)C(C)CN,0.0
CC/C(S)=C(\C)CN,2.4 ± 0.6
C/C=C(/S)C(C)CN,3.1 ± 0.6
CC[C@]1(S)NC[C@@H]1C,9.7 ± 0.6

isomer,energy
CS[C@H]1CC[C@](C)(F)C1,0.0
CC(C)(F)CC1(C)CS1,8.8 ± 0.6
C=C(CC(C)(C)F)SC,13.0 ± 0.6

isomer,energy
NCP1C[C@H](S)C(=O)[C@H]1O,0.0
NCP1CC(S)C(O)=C1O,3.7 ± 0.7
NCP1CC(S)=C(O)C1O,6.4 ± 0.7
CP(CN)C(O)C(=O)C=S,17.5 ± 0.7
NCPCC(S)C(=O)C=O,17.8 ± 0.7
NCP1C[C@H](S)[C@@]2(O)O[C@@H]12,20.9 ± 0.7

isomer,energy
CC(S)(Cl)/C=N/O,0.0
CC(=S)C(Cl)NO,7.7 ± 0.5
C=C(S)C(Cl)NO,11.3 ± 0.5
C[C@]1(S)[C@H](Cl)N1O,21.3 ± 0.5
C/C(S)=[N+](/O)[CH-]Cl,46.3 ± 0.5

isomer,energy
CN[Si@H](Cl)O[C@@H](C)C(=S)C#N,0.0
C[C@H]1C=C(N=S)N(C)[Si@H](Cl)O1,23.0 ± 2.1
CN[Si@H](Cl)O[C@H]1CC1=C=NS,54.9 ± 2.1
CN[Si@H](Cl)O[C@@H](C)C#CN=S,58.8 ± 2.1

isomer,energy
NC(=C=CF)C1=CCC1,0.0
NC(C#CF)=C1CCC1,14.7 ± 0.6
NC(=C=CF)[C@@]12C[C@@H]1C2,18.0 ± 0.6

isomer,energy
C=C1CN(C)C1=O,0.0
CN1C=C(C=O)C1,23.1 ± 0.5
CN1CC(=C=O)C1,30.6 ± 0.5
C=[N+](C)CC#C[O-],57.9 ± 0.5
C=[N+]1CC(=C[O-])C1,68.2 ± 0.5

isomer,energy
C[C@]1(S)CCO[C@@H]1O,0.0
C=CC(C)(S)C(O)O,9.4 ± 0.6
C[C@]1(C(O)O)C[C@@H]1S,14.9 ± 0.6